[1,3] shift of a group, calculated (electronic energies, gas phase; closed-shell steps only; ±0.5 kcal/mol)

(reaction energy; kcal/mol)
C#CSC>>CC=C=S  -16
C#CCF>>C=C=CF  0
CC(C)(C)/[O+]=C(\F)CCl>>CC(C)=[O+]C(C)(F)CCl  -7
C=C(SC=S)C(=O)CC>>CCC(=O)C(=S)CC=S  4
C#CC(F)F>>FC=C=CF  8
C#CC(C)=O>>CC=C=C=O  2